Computed reactant, transition state and product (gas phase, electronic energies; machine-learned potential, ±0.016 eV)

C=CC(=C)C1C(=C)C1=C → C=C=C1C=C(C=C)CC1 ([3,3] sigmatropic shift)

Start (Å)
C -0.40 -2.00 1.77
C 0.18 -0.81 2.02
C 0.15 0.33 1.11
C 0.82 1.45 1.39
C -0.66 0.19 -0.14
C -0.03 -0.37 -1.37
C 0.51 -1.44 -1.95
C -0.36 1.00 -1.36
C -0.39 2.19 -1.94
H -0.94 -2.18 0.85
H -0.33 -2.80 2.49
H 0.72 -0.67 2.95
H 0.80 2.30 0.72
H 1.41 1.53 2.29
H -1.70 -0.07 0.02
H 0.93 -1.38 -2.95
H 0.55 -2.39 -1.44
H -0.02 2.33 -2.94
H -0.80 3.05 -1.42

Saddle point (Å), 2.11 eV above the start
C -0.50 -1.90 1.89
C 0.17 -0.73 1.78
C -0.12 0.31 0.82
C 0.57 1.55 0.80
C -0.99 0.11 -0.31
C -0.15 -0.30 -1.56
C 0.43 -1.42 -1.98
C -0.61 0.99 -1.49
C 0.28 2.05 -1.19
H -1.32 -2.15 1.24
H -0.23 -2.62 2.65
H 0.97 -0.53 2.48
H -0.04 2.43 0.94
H 1.53 1.61 1.30
H -1.91 -0.47 -0.24
H 0.76 -1.52 -3.00
H 0.55 -2.25 -1.30
H 1.19 2.10 -1.77
H -0.14 3.01 -0.94

Product (Å), -1.45 eV from the start
C -1.77 -0.94 2.66
C -0.71 -0.15 2.41
C -0.17 0.13 1.08
C 0.74 1.31 0.84
C -0.33 -0.60 -0.04
C 0.49 -0.52 -2.37
C 0.59 -1.02 -3.58
C 0.39 -0.01 -1.16
C 0.99 1.30 -0.68
H -2.32 -1.42 1.87
H -2.10 -1.10 3.68
H -0.22 0.34 3.24
H 0.28 2.24 1.17
H 1.67 1.19 1.40
H -0.88 -1.53 -0.12
H -0.13 -0.77 -4.34
H 1.39 -1.69 -3.85
H 2.05 1.37 -0.94
H 0.48 2.13 -1.16

Bond lengths, start to saddle to product (Å; atoms in order): C5–C6 1.50, 1.57, 2.47; C4–C9 3.62, 2.07, 1.54